Easiest reactions found, calculated (electronic energies, gas phase; reactants and products apart; closed-shell steps only)

Reactions of CCO[C@H](O)[C@H](N)CCNC

| product | reaction energy (kcal/mol) | barrier (kcal/mol) | kind |
|---|---|---|---|
| CCO.CNCCC(N)C=O | 16.7 ± 0.8 | 48.3 ± 0.8 | loss of ethanol |
| CCOCO.CNC/C=C/N | 27.4 ± 0.8 | 116.8 ± 0.9 |  |

Reactions of CCC(C)(C)C(=N)OC

| product | reaction energy (kcal/mol) | barrier (kcal/mol) | kind |
|---|---|---|---|
| CCC(C)(C)C(=O)NC | -16.1 ± 0.6 | 56.9 ± 0.6 | [1,3] shift of a group |
| CCC(C)(C)C#N.CO | 11.8 ± 0.6 | 63.4 ± 0.6 | loss of methanol |
| CCC(C)(C)C1(N)CO1 | 16.8 ± 0.6 | 80.3 ± 2.1 |  |
| CCC(C)C.COC#N | 29.8 ± 0.6 | 106.4 ± 0.6 |  |
| C=C(C)CC.COC=N | 27.6 ± 0.6 | 110.1 ± 0.6 |  |

Reactions of C[SiH2][C@H]1CC[C@H](F)P1

| product | reaction energy (kcal/mol) | barrier (kcal/mol) | kind |
|---|---|---|---|
| C[SiH2]C1CCC=P1.F | 9.0 ± 0.6 | 52.5 ± 0.6 | loss of hydrogen fluoride |
| C[SiH2]C1CC=CP1.F | 10.0 ± 0.6 | 58.4 ± 0.6 | loss of hydrogen fluoride |
| C[SiH2]/C=C/CC(F)P | 23.5 ± 0.6 | 76.5 ± 0.6 |  |
| C[SiH3].FC1CCC=P1 | 29.8 ± 0.6 | 84.8 ± 0.6 |  |

Reactions of COCC(NO)=C1CCC1

| product | reaction energy (kcal/mol) | barrier (kcal/mol) | kind |
|---|---|---|---|
| COC/C(=[NH+]/[O-])C1CCC1 | -4.8 ± 0.7 | 31.8 ± 0.7 | [1,4] hydrogen shift |
| COCC(=N)C1(O)CCC1 | -46.3 ± 0.7 | 44.4 ± 0.7 | [1,3] shift of a group |
| COCC([NH2+][O-])=C1CCC1 | 20.6 ± 0.7 | 49.6 ± 0.7 | [1,2] hydrogen shift |
| COCC(=N)C1=CCC1.O | -27.0 ± 0.7 | 59.5 ± 0.7 | loss of water |
| C=C(NO)C1=CCC1.CO | 12.5 ± 0.7 | 69.5 ± 0.7 | loss of methanol |

Reactions of C=C(C)[C@]1(C[SiH3])C[C@H](O)N1

| product | reaction energy (kcal/mol) | barrier (kcal/mol) | kind |
|---|---|---|---|
| C=C(C)C(N)(C[SiH3])CC=O | -7.8 ± 0.7 | 42.9 ± 0.7 |  |
| CC1(C)O[C@H]2C[C@]1(C[SiH3])N2 | 4.1 ± 0.7 | 66.1 ± 0.7 |  |
| C=C(C)C(C)(C[SiH3])NC=O | -21.7 ± 0.7 | 81.4 ± 0.7 |  |

Reactions of Cc1[pH]ncc1Cl.N=C/C(N)=C/Cl

| product | reaction energy (kcal/mol) | barrier (kcal/mol) | kind |
|---|---|---|---|
| Cc1c(Cl)cnp1N/C=C(/N)CCl | -24.9 ± 0.9 | 24.8 ± 2.2 | addition |
| C[C@H]1PN=C[C@]1(Cl)[C@H](Cl)C(=N)C=N | -7.4 ± 0.9 | 45.7 ± 0.9 | addition |